Calculated reactions (gas phase, no zero-point energy; products apart)

reactant: C[C@](F)(C1=NC1)[C@@H]([NH2:1])[SH:2]
product: C[C@](F)(C1=NC1)[C@@H]([NH3+:1])[S-:2]
bonds: broken S2-H3; formed N1-H3
barrier: 31.3 ± 0.6 kcal/mol
reaction energy: 18.8 ± 0.6 kcal/mol

reactant: C[C@](F)(C1=[N:1][CH2:2]1)[C@@H](N)[SH:3]
product: C[C@]1(F)C(=[CH2:2])[NH:1][S:3][C@@H]1N
bonds: broken N1-C2, S3-H4; formed N1-S3, N1-H4
barrier: 37.5 ± 2.1 kcal/mol
reaction energy: -23.6 ± 0.6 kcal/mol

reactant: C[C@@](F)([C@@H](N)[SH:3])[C:1]1=[N:2]C1
product: C[C@@]1(F)[C@@H](N)[S:3][C@@:1]12C[NH:2]2
bonds: broken S3-H4; formed C1-S3, N2-H4
barrier: 45.5 ± 0.6 kcal/mol
reaction energy: -12.2 ± 0.6 kcal/mol

reactant: C[C@@:1](F)([C@@H](N)S)[C:2]1=[N:3][CH2:4]1
product: C[C@@:1](F)([C@@H](N)S)[CH2:4][C:2]#[N:3]
bonds: broken C1-C2, N3-C4; formed C1-C4
barrier: 56.5 ± 2.1 kcal/mol
reaction energy: -42.7 ± 0.6 kcal/mol

reactant: N[C@@H](S)[C@@:2](C1=NC1)([CH3:1])[F:3]
product: NC(S)[C:2](C1=NC1)=[CH2:1].[FH:3]
bonds: broken C1-H4, C2-F3; formed F3-H4
barrier: 64.9 ± 0.6 kcal/mol
reaction energy: 12.8 ± 0.6 kcal/mol

reactant: C1C[N:2]([CH2:3][CH3:4])C(=[CH2:1])S1
product: C1C[N:2]=C([CH3:1])S1.[CH2:3]=[CH2:4]
bonds: broken N2-C3, C4-H5; formed C1-H5
barrier: 53.6 ± 0.6 kcal/mol
reaction energy: 10.8 ± 0.6 kcal/mol

reactant: C=C1S[CH2:1]C[N:2]1CC
product: C=C1S[CH-:1]C[NH+:2]1CC
bonds: broken C1-H3; formed N2-H3
barrier: 74.8 ± 0.6 kcal/mol
reaction energy: 71.1 ± 0.6 kcal/mol

reactant: C=C1SCC[N:1]1[CH2:2][CH3:3]
product: C=C1SCC[NH:1]1.[CH2:2]=[CH2:3]
bonds: broken N1-C2, C3-H4; formed N1-H4
barrier: 77.7 ± 0.6 kcal/mol
reaction energy: 23.3 ± 0.6 kcal/mol

reactant: CCN1C(=[CH2:1])SC[CH2:2]1
product: CC[N+]1=C([CH3:1])SC[CH-:2]1
bonds: broken C2-H3; formed C1-H3
barrier: 80.1 ± 0.6 kcal/mol
reaction energy: 30.9 ± 0.6 kcal/mol

reactant: CCN1C(=[CH2:1])[S:2][CH2:3][CH2:4]1
product: CCN(C([CH3:1])=[S:2])[CH:4]=[CH2:3]
bonds: broken S2-C3, C4-H5; formed C1-H5
barrier: 88.0 ± 0.6 kcal/mol
reaction energy: -0.5 ± 0.6 kcal/mol